Calculated reactions (electronic energies, gas phase; ±0.6 kcal/mol)

**C/N=C1/COCCC1=N**
- C=NC1=C(N)CCOC1: barrier 31 kcal/mol  ([1,5] hydrogen shift)
- C=N[C@@]12COCC[C@@H]1N2: barrier 65 kcal/mol
- C=C(NC)C(=N)CC=O: barrier 66 kcal/mol
- C=NC(=C=N)COCC: barrier 90 kcal/mol